Lowest calculated barriers found (gas phase, no zero-point energy; relative to separate molecules; products apart, ions in contact; closed-shell steps only)

Reactions of Brc1ccoc1.NOC1=C(S)C1
→ NO[C@@]12C[C@]1(S)[C@H]1O[C@@H]2C=C1Br: barrier 12.7 ± 0.8 kcal/mol, ΔE -31.6 ± 0.8 kcal/mol  ([4+2] cycloaddition)
→ NO[C@@]1([C@]2(Br)C=COC2)CC1=S: barrier 26.5 ± 0.8 kcal/mol, ΔE -27.7 ± 0.8 kcal/mol  (addition)
→ NO[C@@]1([C@H]2CC(Br)=CO2)CC1=S: barrier 27.6 ± 0.9 kcal/mol, ΔE -25.4 ± 0.8 kcal/mol  (addition)
→ NOC1=C(SC2C=C(Br)CO2)C1: barrier 33.7 ± 0.9 kcal/mol, ΔE -7.0 ± 0.8 kcal/mol  (addition)

Reactions of NC1=C=C(Cl)COC1N
→ C=O.N/C=C(\N)C#CCl: barrier 34.5 ± 0.6 kcal/mol, ΔE +20.8 ± 0.6 kcal/mol  (retro-[4+2] cycloaddition)
→ N=C1C=C(Cl)COC1N: barrier 35.5 ± 0.6 kcal/mol, ΔE -37.9 ± 0.6 kcal/mol  ([1,3] hydrogen shift)
→ C=C(Cl)C#CN.NC=O: barrier 45.0 ± 0.6 kcal/mol, ΔE -2.1 ± 0.6 kcal/mol  (retro-[4+2] cycloaddition)
→ N=CC(N)=C=C(Cl)CO: barrier 50.0 ± 0.7 kcal/mol, ΔE -9.8 ± 0.6 kcal/mol

Reactions of C[C@@H](CS)[C@H]1C[C@H]1Br
→ C=C[C@@H](Br)[C@@H](C)CS: barrier 48.9 ± 2.1 kcal/mol, ΔE -7.2 ± 0.6 kcal/mol
→ CC(/C=C\CBr)CS: barrier 53.4 ± 2.1 kcal/mol, ΔE -7.9 ± 0.6 kcal/mol
→ C=C[C@H](Br)[C@@H](C)CS: barrier 65.5 ± 2.1 kcal/mol, ΔE -6.8 ± 0.6 kcal/mol
→ C/C(Br)=C/C(C)CS: barrier 72.3 ± 0.6 kcal/mol, ΔE -10.1 ± 0.6 kcal/mol
→ C/C(=C/Br)C(C)CS: barrier 72.5 ± 0.6 kcal/mol, ΔE -8.4 ± 0.6 kcal/mol
→ C=C(Br)CC(C)CS: barrier 72.8 ± 0.6 kcal/mol, ΔE -8.7 ± 0.6 kcal/mol
→ C=C(CBr)C(C)CS: barrier 73.7 ± 0.6 kcal/mol, ΔE -7.5 ± 0.6 kcal/mol

Reactions of C=C(CC)[C@@]1(C)O[C@]1(C)Cl
→ C=C(CC)C(C)(Cl)C(C)=O: barrier 39.3 ± 0.7 kcal/mol, ΔE -17.3 ± 0.7 kcal/mol
→ C=C(CC)C1(C)OC1=C.Cl: barrier 49.7 ± 0.7 kcal/mol, ΔE +28.2 ± 0.7 kcal/mol  (loss of hydrogen chloride)
→ C=C(Cl)O/C(C)=C(\C)CC: barrier 51.7 ± 0.7 kcal/mol, ΔE +2.3 ± 0.7 kcal/mol
→ C=C(CC)C(=C)C(C)(O)Cl: barrier 56.8 ± 0.7 kcal/mol, ΔE -6.9 ± 0.7 kcal/mol
→ C=C(Cl)C(C)(O)C(=C)CC: barrier 65.6 ± 0.7 kcal/mol, ΔE -2.6 ± 0.7 kcal/mol
→ C=C1[C@@H](C)[C@@]1(C)[C@](C)(O)Cl: barrier 67.3 ± 0.7 kcal/mol, ΔE +11.2 ± 0.7 kcal/mol

Reactions of ONC1(Cl)CNO1
→ O/[NH+]=C1\CNO1.[Cl-]: barrier 14.5 ± 0.5 kcal/mol, ΔE +13.0 ± 0.5 kcal/mol  (dissociation)
→ Cl.O/N=C1/CNO1: barrier 28.8 ± 0.5 kcal/mol, ΔE +7.7 ± 0.5 kcal/mol  (loss of hydrogen chloride)

Reactions of O=NOCCCc1ccccc1
→ N=O.O=CCCc1ccccc1: barrier 41.5 ± 0.8 kcal/mol, ΔE +12.9 ± 0.8 kcal/mol
→ O=NOCCC=C1C=CCC=C1: barrier 97.5 ± 0.9 kcal/mol, ΔE +27.4 ± 0.8 kcal/mol  ([1,5] hydrogen shift)

Reactions of CCBNN.CN1OC(=S)P1#[N+][O-]
→ CCB(NN)ON(C)P(C=S)#[N+][O-]: barrier 31.7 ± 2.2 kcal/mol, ΔE -47.0 ± 2.2 kcal/mol
→ CCBNNP(#[N+][O-])N(C)OC=S: barrier 33.3 ± 2.2 kcal/mol, ΔE -20.8 ± 2.2 kcal/mol

Reactions of CC(=O)NCCCC(C)(C)C
→ C=C=O.CC(C)(C)CCCN: barrier 79.1 ± 0.8 kcal/mol, ΔE +43.0 ± 0.8 kcal/mol  (loss of ketene)
→ C.CC(C)(C)CCCN=C=O: barrier 86.3 ± 0.8 kcal/mol, ΔE +15.7 ± 0.8 kcal/mol  (loss of methane)
→ C=NC(C)=O.CCC(C)(C)C: barrier 99.0 ± 0.8 kcal/mol, ΔE +32.5 ± 0.8 kcal/mol
→ CC(C)(C)CCC=N.C[C]O: barrier 108.5 ± 0.8 kcal/mol, ΔE +88.7 ± 0.8 kcal/mol